Lowest calculated barriers found (electronic energies, gas phase; reactants and products apart; closed-shell steps only; machine-learned potential)

From O/C=C1\CNN1CNS

| product | barrier (kcal/mol) | reaction energy (kcal/mol) | kind |
|---|---|---|---|
| C=NS.O/C=C1\CNN1 | 57.4 ± 0.6 | 20.4 ± 0.6 |  |
| O=CC1CNN1CNS | 65.6 ± 0.6 | -5.2 ± 0.6 | [1,3] hydrogen shift |

From C=CSC(/C=N/C)CC

| product | barrier (kcal/mol) | reaction energy (kcal/mol) | kind |
|---|---|---|---|
| CC/C=C/N(C)CC=S | 35.8 ± 0.6 | 8.0 ± 0.6 | [3,3] sigmatropic shift |
| CC=S.CCC=C=NC | 60.1 ± 0.6 | 28.4 ± 0.7 |  |
| C=CS/C(=C\NC)CC | 65.5 ± 0.6 | 1.4 ± 0.6 | [1,3] hydrogen shift |
| C=C/C=N/C.CCC=S | 100.9 ± 2.1 | 19.7 ± 0.6 |  |

From C/C=C(/Cl)NN.S=C/C=C\Cl

| product | barrier (kcal/mol) | reaction energy (kcal/mol) | kind |
|---|---|---|---|
| CC(SC/C=C\Cl)/C(Cl)=N/N | 13.7 ± 0.8 | -32.7 ± 0.8 | addition |
| C/C=C(/Cl)NNC(Cl)/C=C\S | 15.6 ± 0.8 | -18.6 ± 0.8 | addition |
| C[C@H]1SC=C[C@@H](Cl)[C@@]1(Cl)NN | 26.1 ± 0.8 | -42.4 ± 0.8 | [4+2] cycloaddition |
| C[C@H](/C(Cl)=N/N)[C@@H](C=S)CCl | 29.0 ± 0.8 | -36.2 ± 0.8 | addition |
| C=C[C@](Cl)(NN)[C@@H](C=S)CCl | 38.9 ± 0.8 | -19.8 ± 0.8 | addition |